Calculated start, saddle point and product (gas phase, no zero-point energy; ±0.6 kcal/mol)

F/N=C1/OCOC1S → OCO/C(C=S)=N/F

Reactant (Å):
F -0.21 2.74 -0.34
N 0.70 1.91 -1.03
C 0.56 0.75 -0.54
O 1.33 -0.26 -0.98
C 0.90 -1.43 -0.27
O 0.31 -0.97 0.91
C -0.34 0.23 0.56
S -2.01 0.00 -0.13
H 0.18 -1.97 -0.90
H 1.77 -2.03 -0.03
H -0.37 0.88 1.42
H -2.51 -0.49 1.01

Transition state (Å), 45.5 kcal/mol above it:
F -0.02 2.86 -0.47
N 0.80 1.89 -1.08
C 0.52 0.79 -0.51
O 1.22 -0.31 -0.86
C 0.63 -1.44 -0.29
O -0.03 -0.96 0.92
C -0.48 0.50 0.56
S -2.16 0.15 0.11
H -0.14 -1.86 -0.94
H 1.40 -2.15 -0.01
H -0.31 1.08 1.46
H -1.12 -1.17 0.79

Product (Å), at 13.3 kcal/mol:
F 0.89 2.82 0.38
N 1.35 1.63 -0.19
C 0.37 0.79 -0.32
O 0.72 -0.31 -0.99
C 0.49 -1.61 -0.39
O 0.46 -1.57 0.99
C -1.01 1.08 0.08
S -2.27 0.09 -0.15
H -0.44 -2.00 -0.82
H 1.35 -2.19 -0.70
H -1.15 2.05 0.54
H -0.45 -1.43 1.27

Changing bonds at start, saddle and product (Å; atoms numbered as listed): O6-C7 1.41, 1.57, 3.16; S8-H12 1.34, 1.82, 2.75; O6-H12 2.86, 1.12, 0.96